[1,3] hydrogen shift, calculated barrier and reaction energy (gas phase, no zero-point energy; closed-shell steps only)

barrier, reaction energy in kcal/mol
- COC(=O)/C=[O+]/C[Si](C)(C)C → C[OH+]C([O-])=C=[O+]C[Si](C)(C)C: 66 ± 1, 58 ± 1
- C[C@@H]1[C@@H]([SiH3])[C@@H]1NC(=O)C#N → C[C@@H]1[C@@H]([SiH3])[C@@H]1/N=C(/O)C#N: 48 ± 1, 10 ± 1
- COC(C)CCC(C)=S → C=C(S)CCC(C)OC: 61 ± 1, 5 ± 1
- COC(O)C(C)=S → CO/C(O)=C(/C)S: 70 ± 1, 4 ± 1
- CC1=N[C@@H](C)NS[C@@]1(C)O → C=C1N[C@@H](C)NS[C@@]1(C)O: 70 ± 1, 5 ± 1
- CO/C=C/C(N)(O)C=N → CO/C=C/C([NH3+])(O)[C-]=N: 64 ± 1, 58 ± 1
- CC1=C=C(S)C=C1 → C=C1C=CC(S)=C1: 37 ± 2, -65 ± 2
- C=C(C)NCF → CC(C)=NCF: 65 ± 1, 0 ± 1
- CN1OCCC1CO → C[NH+]1OCCC1[CH-]O: 70 ± 1, 67 ± 1
- C=C(NC=N)NOOCC → CCOO/N=C(/C)NC=N: 56 ± 1, -7 ± 1
- NC(=O)CON=O → N=C(O)CON=O: 50 ± 1, 12 ± 1
- O=CCON=O → O=NO/C=C/O: 69 ± 1, 9 ± 1
- CC[C@@H](N)[C@@H](C)C=S → CCC(N)/C(C)=C\S: 66 ± 1, 1 ± 1
- COC#CC(=C=NO)CF → COC#C/C(=C/N=O)CF: 56 ± 1, -5 ± 1
- C[C@@]1(P(N)S)C[C@H]1O → C[C@@]1(P([NH3+])[S-])C[C@H]1O: 27 ± 1, 10 ± 1